Computed reactions, easiest found (gas phase, no zero-point energy; products apart)

product, reaction energy, barrier (kcal/mol)

O=C(CP)[C@@]1(F)O[C@H]1O
O=CO/C(F)=C(\O)CP	-7.3 ± 0.6	22.7 ± 0.6
O=CC(O)(F)C(=O)CP	-15.9 ± 0.6	31.4 ± 0.7

* * *

CCC(O)(F)CN([SiH3])C[SiH3]
CCC1(F)CN(C[SiH3])[SiH2]O1.[H][H]	-10.5 ± 0.7	37.0 ± 0.7
CCC(=O)CN([SiH3])C[SiH3].F	11.6 ± 0.7	42.9 ± 0.7
C/C=C(/O)CN([SiH3])C[SiH3].F	21.6 ± 0.7	57.3 ± 0.7
CCC(F)(CN(C)[SiH3])O[SiH3]	-22.2 ± 0.7	60.2 ± 0.7
C/C=C(\O)CN([SiH3])C[SiH3].F	19.6 ± 0.7	61.0 ± 0.7
CCC(O)(F)CN([SiH3])[SiH2]C	-32.5 ± 0.7	71.7 ± 0.7
CC/C(F)=C/N([SiH3])C[SiH3].O	22.5 ± 0.7	81.5 ± 0.7
CCC(=O)F.CN([SiH3])C[SiH3]	8.7 ± 0.7	84.8 ± 0.7
CC.O=C(F)CN([SiH3])C[SiH3]	9.0 ± 0.7	89.0 ± 0.7

* * *

CCN(OCl)C1[BH2-][NH2+]1
CCN1[BH2-][NH2+]C1OCl	-43.0 ± 0.6	28.5 ± 0.6
CC/N=C\[NH2+][BH2-]OCl	-55.0 ± 0.6	37.6 ± 0.6

* * *

CC(C)C(O)=S
CC(C)C(=O)S	-2.4 ± 0.4	28.7 ± 0.4
CC(C)=C(O)S	14.1 ± 0.4	67.0 ± 0.4
C[C@@H]1S[C@]1(C)O	11.5 ± 0.4	73.5 ± 0.4
CCC.O=C=S	-7.6 ± 0.4	77.3 ± 0.4
CC(C)=C=S.O	30.1 ± 0.4	81.2 ± 0.4

* * *

CCN(S)C(=O)OC
CC/N=C(\OC)OS	31.1 ± 0.6	54.7 ± 0.7
CCN(SC)C(=O)O	-12.8 ± 0.6	72.1 ± 2.1
CCN=C=O.COS	29.8 ± 0.6	78.5 ± 0.6
C=C.COC(=O)NS	22.5 ± 0.6	83.0 ± 0.6
C=O.CCN(S)[C]O	65.1 ± 0.6	95.4 ± 0.6

* * *

NCC1C=CC/C1=C\F
C=N.FCC1=CC=CC1	19.0 ± 0.6	50.0 ± 0.7